Computed reactions, easiest found (gas phase, no zero-point energy; products apart; ±0.6 kcal/mol)

From O=CCO[SiH2]C(=O)O
- O=CCO[SiH2]O.[C-]#[O+]: barrier 31 kcal/mol, ΔE -17 kcal/mol  (loss of carbon monoxide)
- O=C(O)[SiH]1OCCO1: barrier 46 kcal/mol, ΔE -36 kcal/mol
- O=CCO[SiH]=C(O)O: barrier 71 kcal/mol, ΔE 41 kcal/mol  ([1,3] hydrogen shift)
- O=C(O)[SiH2]O/C=C/O: barrier 71 kcal/mol, ΔE 11 kcal/mol  ([1,3] hydrogen shift)